Isomers, calculated energies in kJ/mol (gas phase, no zero-point energy; best shapes found; ±3 kJ/mol)

O=C(O)/C=C\C(=O)[SiH2]O  0
O=C(O)C=C=C(O)[SiH2]O  61
O=C(O)/C=C\C(O)=[SiH]\O  65
OC#C/C=C(/O)O[SiH2]O  71
O=C1OC1/C=C(/O)[SiH2]O  115
O=C([SiH2]O)C1=CC1(O)O  230

CNC(CO)CC(=S)Cl  0
CNC(/C=C(/S)Cl)CO  19
C[NH2+]C(/C=C(/[S-])Cl)CO  75

COC(C)N(C)C(=O)F  0
CO[C@@H](C)N1C[C@@]1(O)F  178
CO[C@@H](C)N1O[C@]1(C)F  263
C=C(F)N(O)C(C)OC  278

CC(=O)OC/C=C/CP(C)(C)=O  0
CC(=O)OCC/C=C/P(C)(C)=O  1
CC(=O)OC/C=C/C=P(C)(C)O  128
CC(=O)OCC1CC=P(C)(C)O1  157
CC(=O)OCC1C=C[PH](C)(C)O1  176